[R]C1=CC(=O)OC1=O with hydroxyborane (addition): computed barriers against R (gas phase, no zero-point energy; relative to separate molecules; closed-shell steps only; lowest routes found; ±0.8 kcal/mol)

R = dimethylamino: BO.CN(C)C1=CC(=O)OC1=O → CN(C)C1=C(OBO)OC(=O)C1

R,barrier relative to R = H / kcal/mol,reaction energy / kcal/mol
dimethylamino,0,-28
nitro,-6,-53
oxiranyl,2,-41
H,0,-41
ethynyl,1,-43
2-hydroxyethyl,-1,-38
(R = H: 60 kcal/mol)